Loss of hydrogen fluoride, calculated (gas phase, no zero-point energy; products apart; closed-shell steps only; machine-learned potential, ±3 kJ/mol)

reaction energy in kJ/mol
OC1=C(CF)CNC1 → C=C1CNCC1=O.F: 6
F[C@]12CC[C@H](C1)SC2 → C1=C2CCC(C2)S1.F: 252
OC1(F)OCCSP1 → F.O=C1OCCSP1: 22
CCC/C(C(=O)F)=C1\NC1C → CCCC(=C=O)C1=C(C)N1.F: 249
FC1(CN[SiH3])CCOC1 → F.[SiH3]NCC1=CCOC1: 70
CC(C)OC(O)C(C)(C)F → C=C(C)C(O)OC(C)C.F: 78